Easiest reactions found, calculated (gas phase, no zero-point energy; reactants and products apart; machine-learned potential)

CCCC(=O)Cl
1. CCC=C=O.Cl; Ea = 44.9 ± 0.4 kcal/mol, ΔE +29.7 ± 0.4 kcal/mol  (loss of hydrogen chloride)
2. Cl.O=C1CCC1; Ea = 68.4 ± 0.4 kcal/mol, ΔE +28.4 ± 0.4 kcal/mol  (loss of hydrogen chloride)
3. CC/C=C(/O)Cl; Ea = 76.9 ± 0.4 kcal/mol, ΔE +19.8 ± 0.4 kcal/mol  ([1,3] hydrogen shift)
4. CC1CC1=O.Cl; Ea = 77.1 ± 0.4 kcal/mol, ΔE +48.7 ± 0.4 kcal/mol  (loss of hydrogen chloride)
5. CC/C=C(\O)Cl; Ea = 80.4 ± 0.4 kcal/mol, ΔE +19.5 ± 0.4 kcal/mol  ([1,3] hydrogen shift)
6. CCCCl.[C-]#[O+]; Ea = 82.7 ± 0.4 kcal/mol, ΔE +11.6 ± 0.4 kcal/mol  (loss of carbon monoxide)
7. O=CCCCCl; Ea = 89.0 ± 0.4 kcal/mol, ΔE +11.2 ± 0.4 kcal/mol

O=CCC(=O)Cl
1. Cl.O=C=CC=O; Ea = 45.4 ± 0.4 kcal/mol, ΔE +18.8 ± 0.4 kcal/mol  (loss of hydrogen chloride)
2. C=C=O.O=CCl; Ea = 45.5 ± 0.4 kcal/mol, ΔE +24.8 ± 0.4 kcal/mol  (loss of ketene)
3. O=C1CC(Cl)O1; Ea = 45.9 ± 0.4 kcal/mol, ΔE +1.9 ± 0.4 kcal/mol
4. C=C(Cl)OC=O; Ea = 53.5 ± 0.4 kcal/mol, ΔE +12.1 ± 0.4 kcal/mol  ([1,3] shift of a group)
5. O=C(Cl)/C=C/O; Ea = 60.0 ± 0.4 kcal/mol, ΔE +0.9 ± 0.4 kcal/mol  ([1,3] hydrogen shift)
6. C=COC(=O)Cl; Ea = 61.3 ± 0.4 kcal/mol, ΔE +6.1 ± 0.4 kcal/mol  ([1,3] shift of a group)
7. O=C(Cl)/C=C\O; Ea = 61.5 ± 0.5 kcal/mol, ΔE -5.0 ± 0.4 kcal/mol  ([1,3] hydrogen shift)
8. O=C/C=C(\O)Cl; Ea = 66.6 ± 0.4 kcal/mol, ΔE +3.0 ± 0.4 kcal/mol  ([1,3] hydrogen shift)
9. O=CCCl.[C-]#[O+]; Ea = 86.4 ± 0.5 kcal/mol, ΔE +10.9 ± 0.4 kcal/mol  (loss of carbon monoxide)

CO.O=C(Cl)Cc1ccncc1
1. COC(=O)Cc1ccncc1.Cl; Ea = 16.7 ± 0.8 kcal/mol, ΔE -13.5 ± 0.8 kcal/mol
2. COC(O)(Cl)Cc1ccncc1; Ea = 39.7 ± 0.8 kcal/mol, ΔE -9.9 ± 0.8 kcal/mol  (addition)
3. COC1CC(CC(=O)Cl)=CC=N1; Ea = 62.6 ± 0.8 kcal/mol, ΔE +10.4 ± 0.8 kcal/mol  (addition)
4. COC1(CC(=O)Cl)C=CN=CC1; Ea = 63.4 ± 0.9 kcal/mol, ΔE +15.7 ± 0.8 kcal/mol  (addition)
5. COC(=O)Cl.Cc1ccncc1; Ea = 73.4 ± 0.8 kcal/mol, ΔE -7.3 ± 0.8 kcal/mol
6. CO[C@H]1C=NC=C[C@@H]1CC(=O)Cl; Ea = 74.8 ± 0.8 kcal/mol, ΔE +17.3 ± 0.8 kcal/mol  (addition)

Nc1ccc(CC(=O)Cl)cc1
1. Cl.Nc1ccc(C=C=O)cc1; Ea = 43.6 ± 0.8 kcal/mol, ΔE +26.6 ± 0.8 kcal/mol  (loss of hydrogen chloride)
2. Nc1ccc(/C=C(/O)Cl)cc1; Ea = 73.1 ± 0.8 kcal/mol, ΔE +18.0 ± 0.8 kcal/mol  ([1,3] hydrogen shift)
3. N=C1C=CC(CC(=O)Cl)=CC1; Ea = 81.2 ± 0.8 kcal/mol, ΔE +27.8 ± 0.8 kcal/mol  (hydrogen shift)